Computed reactions and their energies (electronic energies, gas phase; relative to the pair in contact; products in contact; closed-shell steps only; ±0.9 kcal/mol)

reaction, reaction energy (kcal/mol)
C=[N+]([O-])[O-].SCCc1ccccc1>>C=[N+]([O-])O.[S-]CCc1ccccc1,1.6
C=[N+]([O-])[O-].SCCc1ccccc1>>C[N+](=O)[O-].SC[CH-]c1ccccc1,20.3
C=[N+]([O-])[O-].SCCc1ccccc1>>C=[N+]([O-])OCCc1ccccc1.[SH-],19.3
C=[N+]([O-])[O-].SCCc1ccccc1>>O=[N+]([O-])CCCS.[c-]1ccccc1,47.9
Cc1ccc(CS(=O)(=O)O)cc1.[Cl-]>>Cc1ccc(CS(=O)[O-])cc1.OCl,73.1